Computed reactions, easiest found (gas phase, no zero-point energy; relative to separate molecules; ±0.7 kcal/mol)

**CC(C)C.ClC[C@H]1C2=C[C@@H]21**

| product | reaction energy (kcal/mol) | barrier (kcal/mol) | kind |
|---|---|---|---|
| CC(C)(C)[C@H]1C=C[C@H]1CCl | -68.9 | 27.7 |  |